Calculated reactions and barriers (electronic energies, gas phase; products apart; ±0.5 kcal/mol)

CO[CH:2]1C=C(C(C)(C)C)[CH2:1]1>>CO/[CH:2]=C/C(C(C)(C)C)=[CH2:1]
broken C1–C2
activation energy 28 kcal/mol, ΔE = -6 kcal/mol

CC(C)(C)[C:1]1=C[CH:2]([O:3][CH3:4])C1>>CC(C)(C)[CH:1]1C=[CH:2]C1.[O:3]=[CH2:4]
broken C2–O3, C4–H5; formed C1–H5
activation energy 51 kcal/mol, ΔE = 15 kcal/mol

CC(C)(C)C1=C[CH:2]([O:3]C)[CH2:1]1>>CC(C)(C)C1=C[CH:2]=[CH:1]1.C[OH:3]
broken C1–H4, C2–O3; formed O3–H4
activation energy 81 kcal/mol, ΔE = 53 kcal/mol